Calculated reaction path (gas phase, electronic energies; ±0.5 kcal/mol)

O=C1O[C@@H]2[C@H](F)[C@H]12 → O=C=CC(F)C=O

Start (Å)
O 1.386 2.050 -0.168
C 0.791 1.061 0.084
O 1.232 -0.029 0.821
C -0.083 -0.614 0.767
C -0.446 -0.901 -0.627
F 0.493 -1.235 -1.542
C -0.591 0.516 -0.141
H -0.477 -1.046 1.671
H -1.382 -1.418 -0.791
H -1.506 1.080 -0.182

Saddle point (Å), 18.7 kcal/mol above the start
O 1.258 2.214 0.006
C 0.696 1.188 -0.041
O 1.324 -0.019 0.822
C 0.229 -0.721 0.838
C -0.458 -0.843 -0.448
F 0.281 -1.465 -1.457
C -0.526 0.621 -0.484
H -0.123 -1.136 1.777
H -1.423 -1.333 -0.390
H -1.298 1.212 -0.947

Product (Å), -12.8 kcal/mol from the start
O 1.320 2.410 -0.168
C 0.524 1.599 -0.376
O 1.095 -0.132 1.495
C 0.461 -0.964 0.899
C -0.539 -0.632 -0.191
F -0.292 -1.561 -1.210
C -0.450 0.757 -0.681
H 0.578 -2.041 1.094
H -1.544 -0.858 0.170
H -1.198 1.141 -1.357

Bond lengths, start to saddle to product (Å; atoms in order): C2–O3 1.39, 1.61, 2.61; C4–C7 1.54, 2.03, 2.51


C/N=N/CCNC → C=C/N=N/C.CN (loss of methylamine)

Start (Å)
C 0.531 0.952 2.814
N -0.556 0.483 1.958
N -0.147 -0.176 0.992
C -1.237 -0.635 0.126
C -1.091 -0.087 -1.288
N -0.042 -0.735 -2.059
C 1.296 -0.221 -1.798
H 0.354 0.571 3.818
H 0.477 2.038 2.857
H 1.502 0.627 2.442
H -2.193 -0.330 0.557
H -1.173 -1.723 0.083
H -2.037 -0.271 -1.795
H -0.958 1.004 -1.231
H -0.249 -0.619 -3.040
H 1.612 -0.511 -0.799
H 1.354 0.874 -1.862
H 1.988 -0.649 -2.520

Saddle point (Å), 55.8 kcal/mol above the start
C 0.131 0.859 3.165
N -0.806 0.321 2.188
N -0.379 0.435 1.011
C -1.188 -0.111 0.016
C -0.857 0.378 -1.367
N -0.073 -0.827 -1.884
C 1.385 -0.655 -1.871
H 0.541 0.037 3.755
H -0.415 1.510 3.848
H 0.941 1.409 2.686
H -2.238 -0.232 0.270
H -0.482 -1.276 -0.827
H -1.723 0.515 -2.008
H -0.217 1.259 -1.401
H -0.408 -1.197 -2.769
H 1.664 -0.354 -0.863
H 1.693 0.115 -2.576
H 1.864 -1.596 -2.121

Product (Å), 12.9 kcal/mol from the start
C -0.049 1.522 3.571
N -1.011 1.007 2.607
N -0.586 1.061 1.435
C -1.520 0.564 0.499
C -1.213 0.596 -0.798
N 0.268 -1.700 -2.760
C 1.583 -1.177 -2.392
H 0.147 0.738 4.301
H -0.515 2.353 4.099
H 0.873 1.841 3.088
H -2.452 0.177 0.896
H -0.023 -2.404 -2.095
H -1.888 0.216 -1.548
H -0.265 0.998 -1.121
H 0.314 -2.157 -3.660
H 1.525 -0.733 -1.400
H 1.861 -0.389 -3.089
H 2.386 -1.920 -2.381

Bond lengths, start to saddle to product (Å; atoms in order): C4–H12 1.09, 1.60, 4.22; C5–N6 1.45, 1.53, 3.36; N6–H12 2.62, 1.22, 1.01